Calculated barriers (electronic energies, gas phase; relative to separate molecules; closed-shell steps only)

CN(C)CN(C)OCN

| product | barrier (kcal/mol) | kind |
|---|---|---|
| C=N.CN(C)C[NH+](C)[O-] | 33.8 ± 0.6 |  |
| C=N.CN(C)CN(C)O | 54.9 ± 0.6 |  |
| C=NCN(C)C.NCO | 60.8 ± 0.6 |  |
| C/N=C/N(C)C.NCO | 61.2 ± 0.6 |  |


C#[N+][O-].CC(=O)CCC#N

| product | barrier (kcal/mol) | kind |
|---|---|---|
| CC(=O)CCc1ncno1 | 17.1 ± 0.7 | [3+2] cycloaddition |


C=C(OC)C(N)(CC)B1CN1

| product | barrier (kcal/mol) | kind |
|---|---|---|
| C=C=C(N)CC.COB1CN1 | 40.5 ± 0.8 |  |
| C=C(OC)C(N)(BC=N)CC | 53.5 ± 0.8 |  |
| C=C(OC)C1(CC)NB1NC | 55.8 ± 0.8 |  |
| CC[C@]1(B2CN2)N[C@@]1(C)OC | 70.8 ± 0.8 |  |


C=NC#CC(C)=O

| product | barrier (kcal/mol) | kind |
|---|---|---|
| CC1=C=C=NCO1 | 47.8 ± 0.5 | ring closure (ring of 6) |
| C=NC#CC(=C)O | 67.7 ± 0.5 | [1,3] hydrogen shift |
| CC(O)=C=C1C=N1 | 72.6 ± 0.5 |  |
| C=[N+]=C=CC(=C)[O-] | 74.1 ± 0.5 | [1,3] hydrogen shift |
| CN=C=C1CC1=O | 76.0 ± 0.5 |  |


C[C@H]1CN[C@@](C)(CF)O1

| product | barrier (kcal/mol) | kind |
|---|---|---|
| C/C(CF)=N\CC(C)O | 59.4 ± 0.7 |  |
| C[C@H]1C[NH2+][C@@](C)([CH-]F)O1 | 75.4 ± 0.6 | [1,3] hydrogen shift |
| C/C=C/NC(C)(O)CF | 81.8 ± 0.6 |  |
| C.CC1CN=C(CF)O1 | 92.0 ± 0.6 | loss of methane |


CO[C@H](Cl)[C@H](C[SiH3])[C@@H]1C=C1C

| product | barrier (kcal/mol) | kind |
|---|---|---|
| CO/C=C(\C[SiH3])C1C=C1C.Cl | 39.7 ± 0.8 | loss of hydrogen chloride |
| CC1=CC1/C(=C\Cl)C[SiH3].CO | 84.0 ± 0.8 | loss of methanol |
| C=C1C=C1.COC(Cl)CC[SiH3] | 94.9 ± 0.8 |  |


C=C(/C=C/S)SCC

| product | barrier (kcal/mol) | kind |
|---|---|---|
| C=C.CC(=S)/C=C/S | 47.2 ± 0.6 | loss of ethylene |
| C=C(CC=S)SCC | 60.1 ± 0.6 | [1,3] hydrogen shift |
| CCS/C(C)=C\C=S | 60.5 ± 0.6 | [1,5] hydrogen shift |
| C=C=CC=S.CCS | 63.2 ± 0.6 |  |


N/C=C/B1CC1.O=c1o[nH]cc1O

| product | barrier (kcal/mol) | kind |
|---|---|---|
| N=C[C@H](B1CC1)[C@@H]1NOC(=O)[C@H]1O | 38.7 ± 0.9 | addition |


C=C(c1cccs1)C1CO1

| product | barrier (kcal/mol) | kind |
|---|---|---|
| C=C(CC=O)c1cccs1 | 52.5 ± 2.1 |  |
| C=C(C(C)=O)c1cccs1 | 64.1 ± 2.1 |  |
| OCC1=C(c2cccs2)C1 | 70.5 ± 0.7 |  |


C=C=CO.O=C=CC(O)Cl

| product | barrier (kcal/mol) | kind |
|---|---|---|
| C=C(C=O)/C(O)=C/C(O)Cl | 7.5 ± 0.7 | addition |
| C=CC(O)C(=O)/C=C(\O)Cl | 39.4 ± 0.7 | addition |
| C/C(=C/O)OC(Cl)C=C=O | 40.3 ± 0.7 | addition |


CNOC1=CCO1

| product | barrier (kcal/mol) | kind |
|---|---|---|
| C=N.O=C1CCO1 | 19.5 ± 0.6 |  |
| CNC1COC1=O | 22.2 ± 2.1 | [1,3] shift of a group |
| C=CC(=O)ONC | 22.4 ± 0.5 | ring opening |


CC#CCC#N.CN(C)C

| product | barrier (kcal/mol) | kind |
|---|---|---|
| CC#CC=C=N.CN(C)C | 24.9 ± 0.7 | hydrogen shift, carried by another molecule |
| C/C(CC#N)=C(\C)N(C)C | 103.0 ± 2.1 |  |